Isomers by computed energy, kJ/mol (electronic energies, gas phase; best shapes found; ±3 kJ/mol)

O=C=C(NCS)S/C=C/O < O[C@@H](C=S)O[C@H]1[C]NCS1 < OC(C=S)OC#CNCS
0, 82, 157